Computed reactions, easiest found (gas phase, no zero-point energy; reactants and products apart; closed-shell steps only; ±2 kJ/mol)

C=CC(S)(S)Br.CC1=NCP1Br

| product | barrier (kJ/mol) | reaction energy (kJ/mol) | kind |
|---|---|---|---|
| C[C@H](C(S)(S)Br)[C@]1(C)N=CP1Br | 139 | -91 | addition |

CO/C(N=N)=C1/BC1

| product | barrier (kJ/mol) | reaction energy (kJ/mol) | kind |
|---|---|---|---|
| C=C1BNN=C1OC | 78 | -368 | [1,5] shift of a group |

CC(=O)NN1CC1[SiH3]

| product | barrier (kJ/mol) | reaction energy (kJ/mol) | kind |
|---|---|---|---|
| C/C(O)=N\N1CC1[SiH3] | 181 | +16 | [1,3] hydrogen shift |
| CC(=N)O.[SiH3]C1=NC1 | 207 | +35 |  |
| C1=NC1.CC(=O)N[SiH3] | 221 | -47 |  |
| CC(=O)N[NH+]1CC1[SiH2-] | 236 | +172 | [1,3] hydrogen shift |
| CC(=N)OC/N=C\[SiH3] | 254 | -73 |  |
| C=NC([SiH3])OC(C)=N | 262 | -69 |  |